Computed reactions and barriers (gas phase, electronic energies; from a machine-learned potential, ±0.6 kcal/mol)

C[C:1]12C[CH:2]=[C:3]1C(F)(F)[O:4]2>>C[C@:1]12C[C@H:2]1[C@:3]21C(F)(F)[O:4]1
broken C1-O4; formed C1-C2, C3-O4
barrier 20 kcal/mol   ΔE 1 kcal/mol

C[C:1]12OC(F)(F)C1=C[CH2:2]2>>C[C:1]1=C(C=[CH2:2])C(F)(F)O1
broken C1-C2
barrier 23 kcal/mol   ΔE -33 kcal/mol